Isomers by computed energy, eV (gas phase, electronic energies; best shapes found; from a machine-learned potential)

C=C(O)/[N+]([O-])=C/C=N\O < C=C(O)N([O-])/C=C\[NH+]=O < C=C(O)N(O)/C=C\N=O
0.00, 0.14 ± 0.03, 0.52 ± 0.03

---

C=C(C(C)C)[SiH](C)O < C=C[C@@H](C)C[Si@H](C)O < CC(C)[C@@]1(C)O[Si@@H]1C
0.00, 0.07 ± 0.02, 1.15 ± 0.02

---

O=C=NCC(=O)N=S < O=C1SN2C(=O)CN12 < O=C1C[N+](C(=O)[S-])=N1
0.00, 0.72 ± 0.09, 1.83 ± 0.09